Calculated reactions, lowest barriers found (gas phase, electronic energies; reactants and products apart; ±0.4 kcal/mol)

{"reactant": "FC(F)(F)/C=C\\CCl.S", "reactions_kcal_mol": [{"product": "FC(F)(F)CC(S)CCl", "barrier": 48.9, "reaction_energy": -24.8, "type": "addition"}, {"product": "FC(F)(F)C(S)CCCl", "barrier": 52.9, "reaction_energy": -25.1, "type": "addition"}]}

* * *

{"reactant": "BO.Cl/C=C\\CCl", "reactions_kcal_mol": [{"product": "OBC(CCl)CCl", "barrier": 17.2, "reaction_energy": -35.2, "type": "addition"}, {"product": "OBC(Cl)CCCl", "barrier": 18.6, "reaction_energy": -37.0, "type": "addition"}, {"product": "ClC[C@H]1[OH+][BH2-][C@H]1Cl", "barrier": 37.1, "reaction_energy": 15.8, "type": "[2+2] cycloaddition"}, {"product": "ClC[C@H]1[BH2-][OH+][C@H]1Cl", "barrier": 38.7, "reaction_energy": 15.8, "type": "[2+2] cycloaddition"}, {"product": "OB/C(=C/Cl)CCl.[H][H]", "barrier": 39.0, "reaction_energy": -3.6}]}

* * *

{"reactant": "BO.NC(=O)/C=C\\CCl", "reactions_kcal_mol": [{"product": "N/C(=C/CCCl)OBO", "barrier": 12.8, "reaction_energy": -41.4, "type": "addition"}]}

* * *

{"reactant": "BO.C=CCCl", "reactions_kcal_mol": [{"product": "OBCCCCl", "barrier": 12.4, "reaction_energy": -35.4, "type": "addition"}, {"product": "CC(BO)CCl", "barrier": 13.7, "reaction_energy": -34.7, "type": "addition"}, {"product": "ClCC1C[BH2-][OH+]1", "barrier": 34.4, "reaction_energy": 16.2, "type": "[2+2] cycloaddition"}, {"product": "ClCC1[BH2-][OH+]C1", "barrier": 36.5, "reaction_energy": 17.1, "type": "[2+2] cycloaddition"}, {"product": "C=C(BO)CCl.[H][H]", "barrier": 39.5, "reaction_energy": -1.8}, {"product": "C=CC(Cl)BO.[H][H]", "barrier": 42.1, "reaction_energy": 2.3}, {"product": "OB/C=C\\CCl.[H][H]", "barrier": 43.0, "reaction_energy": -0.5}, {"product": "BOC(C)CCl", "barrier": 52.4, "reaction_energy": -18.4, "type": "addition"}, {"product": "BOCCCCl", "barrier": 54.9, "reaction_energy": -15.9, "type": "addition"}]}